Addition, calculated barrier and reaction energy (gas phase, electronic energies; relative to separate molecules; closed-shell steps only)

(barrier, reaction energy; eV)
CN=C=S.P → C/N=C(\P)S: 2.53 ± 0.02, -0.12 ± 0.02
C=P.COCCN=C=S → COC/C=N/C(=S)PC: 1.21 ± 0.03, -0.65 ± 0.03
CN=C=S.c1ccncc1 → C=NC(=S)C1C=CN=CC1: 2.69 ± 0.03, 1.12 ± 0.03
Br.OCCCN=C=S → OCCCNC(=S)Br: 0.71 ± 0.02, -0.56 ± 0.03
C=[N+](C)[O-].NC(=O)CN=C=S → CN(O)CO/C(N)=C/N=C=S: 1.07 ± 0.03, 0.26 ± 0.03
C=CC=C.CS(=O)(=O)CN=C=S → C=CC(C)OS(C)(=O)=CN=C=S: 2.24 ± 0.04, 1.21 ± 0.04
CN.CSCN=C=S → CSC/N=C(/S)CN: 3.28 ± 0.03, -0.22 ± 0.03
C=CO.O=C(O)CN=C=S → O=C(O)/C=N\C(=S)CCO: 1.70 ± 0.03, -0.19 ± 0.03
O=C(O)CCN=C=S.c1cc[nH]c1 → O=C(O)C/C=N\C(=S)C1C=CNC1: 2.18 ± 0.04, 0.70 ± 0.04
COO.S=C=NCc1ccncc1 → COOC(=S)NCc1ccncc1: 1.78 ± 0.04, -0.81 ± 0.04